Computed activation energies (gas phase, electronic energies; closed-shell steps only)

COCC(=O)NCCCO

| product | barrier (kcal/mol) | kind |
|---|---|---|
| C=CCO.COCC(=N)O | 64.9 ± 0.7 |  |
| CO/C=C(/O)NCCCO | 67.5 ± 0.7 | [1,3] hydrogen shift |
| C=O.CCNC(=O)COC | 95.6 ± 0.7 | loss of formaldehyde |
| COCNCCCO.[C-]#[O+] | 101.2 ± 0.7 | loss of carbon monoxide |
| COC.O=C=NCCCO | 105.2 ± 0.7 |  |
| C=NC(=O)COC.CCO | 106.0 ± 0.7 | loss of ethanol |


CCC(=O)NCCC#N

| product | barrier (kcal/mol) | kind |
|---|---|---|
| CC/C(O)=N\CCC#N | 49.6 ± 0.7 | [1,3] hydrogen shift |
| C=CC#N.CCC(=N)O | 54.2 ± 0.7 |  |
| C=C=N.C=NC(=O)CC | 66.8 ± 0.6 |  |
| C/C=C(\O)NCCC#N | 72.8 ± 0.6 | [1,3] hydrogen shift |
| CC.N#CCCN=C=O | 87.3 ± 0.6 | loss of ethane |
| CCC(=O)NCC1C=N1 | 91.3 ± 2.1 |  |
| CCC(=O)NCC=C=N | 94.9 ± 0.6 |  |